Computed reactions and barriers (gas phase, no zero-point energy; products apart; closed-shell steps only; ±0.6 kcal/mol)

C[C@@H]1CC[C@@H:1]([CH3:2])C1=N[NH2:3] → CC1CC[CH:1]=C1N=[NH:3].[CH4:2] (loss of methane): broken C1–C2, N3–H4; formed C2–H4; barrier 71.0 kcal/mol; energy change 27.5 kcal/mol